Computed reactions, easiest found (gas phase, electronic energies; products apart; closed-shell steps only)

{
 "reactant": "O=Cc1ccc(CC(=O)O)[nH]1",
 "reactions_kcal_mol": [
  {
   "product": "Cc1ccc(C=O)[nH]1.O=C=O",
   "barrier": 76.5,
   "reaction_energy": -6.2,
   "error": 0.8,
   "type": "loss of carbon dioxide"
  },
  {
   "product": "O=CC1=C[C@@H]2OC(=O)C[C@H]2N1",
   "barrier": 81.3,
   "reaction_energy": 39.7,
   "error": 0.8
  }
 ]
}


{
 "reactant": "C=CCc1ccc[nH]1",
 "reactions_kcal_mol": [
  {
   "product": "C=CCC1=NCC=C1",
   "barrier": 49.6,
   "reaction_energy": 13.1,
   "error": 0.6,
   "type": "[1,5] hydrogen shift"
  },
  {
   "product": "C=CCC1C=CC=N1",
   "barrier": 50.5,
   "reaction_energy": 16.1,
   "error": 0.6,
   "type": "[1,5] hydrogen shift"
  },
  {
   "product": "C[C@@H]1C[C@@]12C=CC=N2",
   "barrier": 55.9,
   "reaction_energy": 16.0,
   "error": 0.6
  },
  {
   "product": "C1=CC2CCCC2=N1",
   "barrier": 83.1,
   "reaction_energy": 4.4,
   "error": 0.6
  },
  {
   "product": "C1=CC2(CCC2)N=C1",
   "barrier": 83.2,
   "reaction_energy": 17.9,
   "error": 2.1
  },
  {
   "product": "C=C/C=C1/C=CCN1",
   "barrier": 90.6,
   "reaction_energy": 15.0,
   "error": 0.6,
   "type": "[1,5] hydrogen shift"
  },
  {
   "product": "C=C1CC12C=CCN2",
   "barrier": 96.4,
   "reaction_energy": 46.7,
   "error": 0.6
  }
 ]
}